Calculated reactions, lowest barriers found (gas phase, no zero-point energy; reactants and products apart; machine-learned potential, ±0.04 eV)

# O=CCCBr.Oc1ccccc1

| product | barrier (eV) | reaction energy (eV) |
|---|---|---|
| OC(CCBr)Oc1ccccc1 | 1.56 | -0.57 |
| O[C@@]12C=C[C@@H](C=C1)O[C@H]2CCBr | 1.85 | 1.04 |
| Br.C=CC=O.O=C1C=CCC=C1 | 2.60 | 1.52 |
| O[C@H]1C=CC=C[C@@H]1O/C=C/CBr | 2.71 | 1.23 |
| O=CC[C@H](Br)[C@H]1C=CCC(O)=C1 | 3.15 | 0.29 |
| O=C[C@H](CBr)[C@@H]1C=C[C@@H](O)C=C1 | 3.37 | 0.64 |

# CC(Br)c1cccs1.Oc1ccccc1

| product | barrier (eV) | reaction energy (eV) |
|---|---|---|
| C[C@H](Br)C1=CC[C@@H]([C@@H]2C=CC=CC2=O)S1 | 1.77 | 0.61 |
| C[C@H](Br)C1=C[C@@H]([C@@H]2C=CC=CC2=O)CS1 | 1.77 | 0.58 |
| C/C(Br)=C1\SC=C[C@H]1[C@]1(O)C=CC=CC1 | 2.37 | 1.31 |
| OC1=CCC=C[C@H]1C[C@@H](Br)c1cccs1 | 3.52 | 0.46 |

# N#CCCBr.Oc1ccccc1

| product | barrier (eV) | reaction energy (eV) |
|---|---|---|
| N=C(CCBr)C1C=CC=CC1=O | 1.35 | 0.48 |
| O[C@@]12C=C[C@@H](C=C1)C(CCBr)=N2 | 1.89 | 0.94 |
| O[C@@]12C=C[C@@H](C=C1)N=C2CCBr | 2.16 | 1.08 |
| O=C1C=CC=CC1/N=C/CCBr | 2.36 | 0.88 |
| OC1(N=C=CCBr)C=CC=CC1 | 2.60 | 1.62 |
| OC1=CCC(N=C=CCBr)C=C1 | 2.74 | 1.73 |

# C#CC(C)Br.Oc1ccccc1

| product | barrier (eV) | reaction energy (eV) |
|---|---|---|
| C[C@H](Br)C1=C[C@H]2C=C[C@@H]1C=C2O | 1.60 | -0.40 |
| CC(Br)/C=C/Oc1ccccc1 | 2.16 | -1.34 |
| C#C[C@H](Br)C[C@@H]1C=CCC(O)=C1 | 3.39 | 0.43 |